Easiest reactions found, calculated (gas phase, no zero-point energy; relative to separate molecules; products apart, ions in contact; closed-shell steps only)

reaction, reaction energy, barrier (kcal/mol)
C#CC(N)C=C.CC1(C=S)CO1>>C#C/C(N)=C/C[C@@H](S)[C@@]1(C)CO1,-32.2 ± 0.8,21.4 ± 0.8
C#CC(N)C=C.CC1(C=S)CO1>>C=CC(N)=C=C[C@@H](S)[C@@]1(C)CO1,-31.6 ± 0.8,25.0 ± 0.8
C[C@@](O)(Cl)[C@@H]1CNS1>>CC(=O)C1CNS1.Cl,9.5 ± 0.6,28.5 ± 0.6
C[C@@](O)(Cl)[C@@H]1CNS1>>C=C(O)C1CNS1.Cl,20.1 ± 0.6,39.8 ± 0.6
C[C@@](O)(Cl)[C@@H]1CNS1>>C=N.CC(O)(Cl)C=S,11.1 ± 0.6,64.0 ± 2.1
C[C@@](O)(Cl)[C@@H]1CNS1>>C[C@@]1(Cl)SNC[C@H]1O,-15.1 ± 0.6,74.9 ± 0.6
C=C(CN(C)C)SC(F)C=O>>CN(C)CC(=S)CO/C=C\F,16.2 ± 0.8,40.2 ± 0.8
CC(C)=C=C1CCCOC1Br>>CC(C)=C=C(C=O)CCCBr,-0.4 ± 0.8,59.6 ± 0.8
CC(C)=C=C1CCCOC1Br>>CC(C)=C/C(=C\Br)CCC=O,-4.9 ± 0.8,63.6 ± 0.8
CC(C)=C=C1CCCOC1Br>>C=CCC(=C=C(C)C)C(O)Br,13.6 ± 0.8,84.4 ± 0.8
CC(=O)C([O-])N(C)C>>CN(C)C(C)([O-])C=O,2.9 ± 0.6,12.6 ± 0.6
CC(=O)C([O-])N(C)C>>C=C([O-])C(O)N(C)C,-6.0 ± 0.6,19.5 ± 0.6
CC(=O)C([O-])N(C)C>>CN(C)C=O.C[C-]=O,20.4 ± 0.6,25.7 ± 0.6
CC(=O)C([O-])N(C)C>>C/C(O)=C\[O-].C=NC,22.1 ± 0.6,36.1 ± 0.6
CC(=O)C([O-])N(C)C>>C/C([O-])=C(\O)N(C)C,10.5 ± 0.6,52.4 ± 0.6
CC(=O)C([O-])N(C)C>>C/N=C/C(C)([O-])OC,8.4 ± 0.6,73.7 ± 0.7
CC(=O)C1CCC1=[NH2+]>>CC1=CC(=[NH2+])CCO1,-21.9 ± 0.6,75.1 ± 2.1
CC(=O)C1CCC1=[NH2+]>>C[C@@]12CCC(=[NH2+])[C@@H]1O2,4.2 ± 0.6,76.3 ± 0.6
CC(=O)C1CCC1=[NH2+]>>C[C@@H]1O[C@@]2(N)C[CH+][C@@H]12,69.3 ± 0.6,76.4 ± 0.6
CC(=O)C1CCC1=[NH2+]>>CCC(C#[NH+])C(C)=O,16.2 ± 0.6,90.3 ± 0.6
CCN(CO)C(O)=C=N>>C=O.CC/N=C(/O)C=N,-9.3 ± 0.6,34.2 ± 0.6
CCN(CO)C(O)=C=N>>CCN(CO)C(=O)C=N,-37.2 ± 0.6,34.7 ± 0.6
CCN(CO)C(O)=C=N>>CC[NH+](CO)C([O-])=C=N,16.3 ± 0.7,42.0 ± 0.6
CCN(CO)C(O)=C=N>>C=O.CCNC(O)=C=N,19.2 ± 0.6,46.2 ± 0.6
CCN(CO)C(O)=C=N>>C=C.N=C/C(O)=N\CO,-5.3 ± 0.7,49.3 ± 0.7
CCN(CO)C(O)=C=N>>CCN(CO)C1(O)C=N1,4.9 ± 0.6,66.6 ± 0.6
NC(=C=C=O)CCl>>N=C(C=C=O)CCl,-6.0 ± 0.5,43.3 ± 0.5
NC(=C=C=O)CCl>>N/C(C=C=O)=C\Cl,-4.0 ± 0.5,56.5 ± 0.5
NC(=C=C=O)CCl>>C=C(N)C(Cl)=C=O,4.8 ± 0.5,64.8 ± 2.1
NC(=C=C=O)CCl>>N/C(C#CO)=C\Cl,27.1 ± 0.5,75.5 ± 0.5
NC(=C=C=O)CCl>>N=C(C#CO)CCl,27.3 ± 0.5,91.4 ± 0.5
NC(=C=C=O)CCl>>CCl.N=C=C=C=O,20.8 ± 0.5,96.1 ± 0.5